Computed reactions, easiest found (electronic energies, gas phase; products apart; closed-shell steps only)

Reactions of N[C@]1(O)OO[C@H]2O[C@H]21

| product | barrier (kcal/mol) | reaction energy (kcal/mol) |
|---|---|---|
| NC(=O)[C@@H]1O[C@@H]1OO | 29.6 ± 0.6 | -8.2 ± 0.6 |
| N[C@]1(O)O[C@H]1OC=O | 35.0 ± 2.1 | -65.0 ± 0.6 |
| N.O=C1OO[C@H]2O[C@@H]12 | 41.7 ± 0.6 | 6.2 ± 0.6 |
| N=C(O)[C@@H]1O[C@@H]1OO | 52.2 ± 0.6 | 4.2 ± 0.6 |
| N=C1OO[C@H]2O[C@@H]12.O | 63.6 ± 0.6 | 16.3 ± 0.6 |

* * *

Reactions of C[C@H](F)[C@]1(C)C[C@H]1S

| product | barrier (kcal/mol) | reaction energy (kcal/mol) |
|---|---|---|
| C[C@H](F)[C@H](C)CC=S | 56.9 ± 0.6 | -6.0 ± 0.6 |
| C=C[C@]1(C)C[C@H]1S.F | 58.6 ± 0.6 | 17.0 ± 0.6 |
| C=C([C@@H](C)S)[C@H](C)F | 78.2 ± 0.6 | -4.2 ± 0.6 |

* * *

Reactions of CC[C@](C)(Br)C[C@@H](C)O

| product | barrier (kcal/mol) | reaction energy (kcal/mol) |
|---|---|---|
| C/C=C/C(C)(Br)CC.O | 67.6 ± 0.6 | 12.7 ± 0.6 |
| C=CCC(C)(Br)CC.O | 70.6 ± 0.6 | 14.2 ± 0.6 |
| C/C=C\C(C)(Br)CC.O | 71.0 ± 0.6 | 16.3 ± 0.6 |
| CC=O.CCC(C)(C)Br | 91.3 ± 0.6 | 12.1 ± 0.6 |
| C.CCC(C)(Br)CC=O | 93.1 ± 0.7 | 12.6 ± 0.6 |